Computed reactions, easiest found (gas phase, no zero-point energy; reactants and products apart; from a machine-learned potential)

Reactions of Br.CO/C=C/N(C)C

| product | reaction energy (kcal/mol) | barrier (kcal/mol) | kind |
|---|---|---|---|
| COCC(Br)N(C)C | -23.6 ± 0.6 | 2.1 ± 0.6 | addition |
| COC(Br)CN(C)C | -19.6 ± 0.6 | 19.7 ± 0.6 | addition |
| CN(C)/C=C/Br.CO | -3.2 ± 0.6 | 49.8 ± 0.6 |  |


Reactions of NCC(=S)CCl.O=C1OCSO1

| product | reaction energy (kcal/mol) | barrier (kcal/mol) | kind |
|---|---|---|---|
| O=C(NCC(=S)CCl)OSCO | -23.7 ± 0.8 | 21.9 ± 0.8 |  |
| O=C(NCC(=S)CCl)OCSO | -26.6 ± 0.8 | 25.9 ± 0.9 |  |
| NC/C(=C/Cl)SC1(O)OCSO1 | +5.0 ± 0.8 | 34.6 ± 0.8 | addition |


Reactions of CC#CC=C=O.c1ccoc1

| product | reaction energy (kcal/mol) | barrier (kcal/mol) | kind |
|---|---|---|---|
| CC#C[C@H]1C(=O)[C@@H]2C=C[C@H]1O2 | -11.9 ± 0.4 | 27.7 ± 0.7 | [4+2] cycloaddition |
| CC1=C(C=C=O)[C@H]2C=C[C@@H]1O2 | -14.2 ± 0.5 | 28.7 ± 0.4 | [4+2] cycloaddition |
| CC1=C=CC(=O)[C@H]2C=CO[C@@H]12 | -4.1 ± 0.4 | 30.0 ± 0.5 | [4+2] cycloaddition |
| CC1=C=CC(=O)[C@H]2C=CO[C@H]12 | +1.8 ± 0.4 | 41.8 ± 0.5 | [4+2] cycloaddition |
| CC=C=CC(=O)c1ccoc1 | -30.4 ± 0.5 | 45.4 ± 0.5 | addition |